Lowest calculated barriers found (gas phase, electronic energies; products apart; machine-learned potential)

**CONB(S)C=O**

| product | reaction energy (kcal/mol) | barrier (kcal/mol) |
|---|---|---|
| CONB1SC1O | 14.9 ± 0.5 | 29.4 ± 0.5 |
| CO.O=CB1NS1 | 23.8 ± 0.5 | 58.7 ± 2.1 |
| CO/N=[B-](/[SH2+])C=O | 51.5 ± 0.5 | 59.6 ± 0.5 |


**CC(C=O)/C=C/O**

| product | reaction energy (kcal/mol) | barrier (kcal/mol) |
|---|---|---|
| C[C@@H]1[C@H](O)[C@@H]1C=O | 6.5 ± 0.4 | 49.8 ± 0.3 |
| CC(C=O)CC=O | -8.8 ± 0.3 | 61.6 ± 0.3 |
| CC1=COC(O)C1 | -8.0 ± 0.3 | 62.2 ± 0.3 |
| CC(/C=C/O)=C\O | 3.8 ± 0.3 | 71.8 ± 0.3 |
| C=C/C=C/O.C=O | 28.2 ± 0.3 | 80.0 ± 0.4 |
| C#CC(C)C=O.O | 28.0 ± 0.3 | 81.8 ± 0.3 |


**CC(C)/C(C[SiH3])=N\O**

| product | reaction energy (kcal/mol) | barrier (kcal/mol) |
|---|---|---|
| CC(C)/C(C[SiH2-])=[NH+]\O | 43.0 ± 0.6 | 54.5 ± 0.6 |
| CC(C)C1C[SiH2]N1O | -1.3 ± 0.6 | 70.1 ± 0.6 |
| C.C/C=C(\C[SiH3])N=O | 30.7 ± 0.6 | 76.2 ± 0.6 |
| C.C/C=C(/C[SiH3])N=O | 32.6 ± 0.6 | 80.6 ± 0.6 |